Substituent effects on [R]C=C with vinyl alcohol (addition), calculated (gas phase, no zero-point energy; relative to separate molecules; lowest routes found)

R = isopropyl: C=CC(C)C.C=CO → CC(C)C(C)CC=O

R,barrier / kJ/mol,reaction energy / kJ/mol
amino,93 ± 2,-125 ± 2
4-fluorophenyl,111 ± 4,-130 ± 4
carbamoyl,113 ± 2,-148 ± 2
H,114 ± 1,-146 ± 1
benzyl,115 ± 2,-144 ± 2
isopropyl,116 ± 1,-133 ± 1
trifluoromethoxy,120 ± 3,-151 ± 3
bromo,120 ± 2,-155 ± 2
vinyl,121 ± 1,-123 ± 1
2-hydroxyethyl,124 ± 1,-133 ± 1